Isomers by computed energy, kcal/mol (gas phase, electronic energies; best shapes found; ±0.8 kcal/mol)

CC(C)=C(C)SC=N < C=C(C)/C(C)=C/SN < CC(C)=C(C)/C=[NH+]/[S-] < C=C(C)/C(C)=C/NS < CC(C)=C(C)C1NS1
0.0, 8.6, 12.0, 14.2, 18.5

---

C=C(F)C(=C=C(Cl)C#N)CF < CC(F)(C#N)/C(C#CCl)=C/F < N#CC(F)C/C(C#CCl)=C\F < N#C/C(F)=C\C(C#CCl)CF < N#C[C@]1(F)C[C@@]1(C#CCl)CF < N=C=C(F)C/C(C#CCl)=C\F
0.0, 4.3, 4.7, 8.4, 17.3, 34.6

---

C=C=NC(CC)C(=O)F < C#CNC(CC)C(=O)F < CC/C=C(\F)OC=C=N < C#CN1[C@H](CC)[C@@]1(O)F < CC[C@H]1N=C=C[C@]1(O)F
0.0, 14.3, 35.2, 44.7, 56.3

---

CC#CCC(=O)/C=C(\[O-])CC(F)(F)F < CC#C/C=C(/[O-])CC(=O)CC(F)(F)F < CC1=[C-]CC(=O)C1C(=O)CC(F)(F)F
0.0, 7.9, 19.8

---

CCC/C(F)=C(\C)CC < C=C[C@H](C)[C@H](F)CCC < CCCC(F)C1(C)CC1
0.0, 4.1, 7.4

---

C=C=C1CC(=C)C(=O)N[SiH]1[SiH3] < C=C=C(CC=C)[SiH]([SiH3])N=C=O < C=C=C1CC(=C)C(O)=N[SiH]1[SiH3] < C=C1CCC#C[SiH]([SiH3])/N=C\1O < C#C[C@]12C[C@@]1(C)C(O)=N[Si@H]2[SiH3] < C=C1C[C@]23C[C@]12[Si@@H]([SiH3])N=C3O < C=C=C1C[C@H]2C[SiH2][Si@H]1N=C2O
0.0, 4.0, 9.9, 17.5, 19.2, 21.1, 73.8